Reactions found by calculation (gas phase, no zero-point energy; reactants and products apart; closed-shell steps only; from a machine-learned potential)

CN=[C:1]=[S:2].[O+](=[CH2:3])[O-:4]>>C/N=[C:1]1/[S:2][CH2:3]O[O:4]1
formed C1-O4, S2-C3
ΔE = -46.2 ± 0.5 kcal/mol, Ea = -2.8 ± 0.5 kcal/mol

C(=N[CH3:1])=[S:2].[O+](=[CH2:3])[O-:4]>>C(N=[CH2:1])#[S:2][CH2:3]O[OH:4]
broken C1-H5; formed S2-C3, H5-O4
ΔE = -7.4 ± 0.5 kcal/mol, Ea = 13.4 ± 0.5 kcal/mol

CN=[C:1]=[S:2].[O+](=[CH2:3])[O-:4]>>C/N=[C:1]1\[S:2][O:4]O[CH2:3]1
formed C1-C3, S2-O4
ΔE = -34.9 ± 0.5 kcal/mol, Ea = 13.5 ± 0.5 kcal/mol

F[Si:3]1([N:2]=C=[O:1])CS1>>F[Si:3]1([O:1]C#[N:2])CS1
broken N2-Si3; formed O1-Si3
ΔE = 24.6 ± 0.5 kcal/mol, Ea = 62.8 ± 0.7 kcal/mol

F[Si:3]1([N:2]=C=[O:1])[CH2:4][S:5]1>>F[Si:3]([CH2:4][O:1]C#[N:2])=[S:5]
broken N2-Si3, C4-S5; formed O1-C4
ΔE = 56.2 ± 0.5 kcal/mol, Ea = 65.8 ± 0.5 kcal/mol

O=C=N[Si]1(F)[CH2:1][S:2]1>>O=C=N[Si]1(F)[CH-:1][SH+:2]1
broken C1-H3; formed S2-H3
ΔE = 53.6 ± 0.5 kcal/mol, Ea = 72.2 ± 0.5 kcal/mol

O=C=N[Si:1]1(F)[CH2:2][S:3]1>>O=C=N[SiH:1](F)[CH:2]=[S:3]
broken Si1-S3, C2-H4; formed Si1-H4
ΔE = 18.4 ± 0.5 kcal/mol, Ea = 72.9 ± 0.6 kcal/mol

S=[C:2]=N[CH2:1][CH2:3]C#[CH:4]>>S=[C:2](N=[CH2:1])[CH:4]=C=[CH2:3]
broken C1-C3; formed C2-C4
ΔE = 13.6 ± 0.5 kcal/mol, Ea = 42.9 ± 0.5 kcal/mol

C#C[CH2:4][CH2:1][N:2]=C=[S:3]>>C#C[CH:4]=[CH2:1].C(#[N:2])[SH:3]
broken C1-N2, C4-H5; formed S3-H5
ΔE = 27.6 ± 0.5 kcal/mol, Ea = 50.0 ± 0.5 kcal/mol

C(C[C:3]#[CH:4])N=[C:1]=[S:2]>>C1C[C:3]2=[CH:4][S:2][C:1]2=N1
formed C1-C3, S2-C4
ΔE = 4.6 ± 0.5 kcal/mol, Ea = 53.9 ± 0.5 kcal/mol

C#C[CH2:3][CH2:1][N:2]=C=S>>C#C[CH:3]=[CH2:1].S=C=[NH:2]
broken C1-N2, C3-H4; formed N2-H4
ΔE = 19.2 ± 0.5 kcal/mol, Ea = 72.6 ± 0.5 kcal/mol

S=[C:2]=[N:1]C[CH2:3]C#[CH:4]>>S=[C:2]1[NH:1]C[CH:3]=C=[CH:4]1
broken C3-H5; formed N1-H5, C2-C4
ΔE = 17.6 ± 0.5 kcal/mol, Ea = 78.6 ± 0.6 kcal/mol

S=[C:2]=[N:1]C[CH2:3][C:4]#[CH:5]>>S=[C:2]1[N:1]2C[CH:3]2[CH:4]=[CH:5]1
broken C3-H6; formed N1-C3, C2-C5, C4-H6
ΔE = -3.9 ± 0.5 kcal/mol, Ea = 86.7 ± 0.5 kcal/mol

S=[C:2]=N[CH2:1]c1ccncc1.[CH:3]#[N:4]>>S=[C:2](/N=[CH:1]\c1ccncc1)[CH:3]=[NH:4]
broken C1-H5; formed C2-C3, H5-N4
ΔE = 4.3 ± 0.8 kcal/mol, Ea = 45.4 ± 0.8 kcal/mol

S=[C:2]=N[CH2:1]c1ccncc1.[CH:3]#[N:4]>>S=[C:2](/N=[CH:1]\c1ccncc1)[N:4]=[CH2:3]
broken C1-H5; formed C2-N4, H5-C3
ΔE = 7.1 ± 0.8 kcal/mol, Ea = 49.2 ± 0.8 kcal/mol

S=C=N[CH2:1]c1ccnc[cH:2]1.[CH:3]#[N:4]>>S=C=N/[CH:1]=C1\C=CN=C[CH:2]1[N:4]=[CH2:3]
broken C1-H5; formed C2-N4, H5-C3
ΔE = 24.0 ± 0.8 kcal/mol, Ea = 51.3 ± 0.9 kcal/mol

CO[CH:5]=[CH2:4].S=[C:2]=N[CH2:1][Br:3]>>CO[CH:5]([Br:3])[CH2:4][C:2](=S)N=[CH2:1]
broken C1-Br3; formed C2-C4, Br3-C5
ΔE = -11.6 ± 0.6 kcal/mol, Ea = 32.6 ± 0.7 kcal/mol

CO[CH:4]=[CH2:3].S=[C:2]=N[CH2:1]Br>>CO[CH:4]([C:2](=S)/N=[CH:1]\Br)[CH3:3]
broken C1-H5; formed C2-C4, H5-C3
ΔE = -11.2 ± 0.6 kcal/mol, Ea = 42.1 ± 0.6 kcal/mol

BrCN=[C:1]=[S:2].COC=[CH2:3]>>CO/C=[CH:3]/[C:1](=N\CBr)[SH:2]
broken C3-H4; formed C1-C3, S2-H4
ΔE = -8.1 ± 0.6 kcal/mol, Ea = 43.4 ± 0.6 kcal/mol

CO[CH:4]=[CH2:3].S=[C:2]=[N:1]CBr>>CO[CH:4]1[C:2](=S)[N:1](CBr)[CH2:3]1
formed N1-C3, C2-C4
ΔE = -12.0 ± 0.6 kcal/mol, Ea = 60.8 ± 2.1 kcal/mol

CO[CH:3]=[CH2:2].S=C=N[CH2:1]Br>>CO[C@H:3]([C@H:1](Br)N=C=S)[CH3:2]
broken C1-H4; formed C1-C3, H4-C2
ΔE = -24.2 ± 0.6 kcal/mol, Ea = 63.5 ± 0.6 kcal/mol

BrCN=[C:1]=[S:2].C(=[CH2:3])[O:4][CH3:5]>>BrC/N=[C:1](/[S:2][CH3:5])[CH2:3]C=[O:4]
broken O4-C5; formed C1-C3, S2-C5
ΔE = -24.7 ± 0.6 kcal/mol, Ea = 65.7 ± 0.7 kcal/mol

C1SC([C:4]#[N:3])S1.O[CH2:1]/N=[CH:2]/F>>O/[CH:1]=N/[CH:2](F)[C:4](C1SCS1)=[NH:3]
broken C1-H5; formed C2-C4, H5-N3
ΔE = -16.9 ± 0.8 kcal/mol, Ea = 36.9 ± 0.8 kcal/mol

C1SC([C:3]#[N:2])S1.F/C=N/C[OH:1]>>F/C=N/C[O:1][C:3](C1SCS1)=[NH:2]
broken O1-H4; formed O1-C3, H4-N2
ΔE = -10.2 ± 0.8 kcal/mol, Ea = 49.9 ± 0.8 kcal/mol